Computed barriers and reaction energies (gas phase, no zero-point energy; products apart; ±0.8 kcal/mol)

N[C@@]1(C[NH2:1])C(=S)O[C@@H]1[C:2](Cl)=[O:3] → N[C@]12C[NH:1][C@:2](Cl)([OH:3])[C@H]1OC2=S (rearrangement): broken N1–H4; formed N1–C2, O3–H4; barrier 35.0 kcal/mol   reaction energy -2.7 kcal/mol

NC[C@:1]1(N)[C:2](=S)[O:3][C@@H:4]1C(=O)Cl → NC/[C:1](N)=[CH:4]\C(=O)Cl.S=[C:2]=[O:3] (retro-[2+2] cycloaddition): broken C1–C2, O3–C4; barrier 44.3 kcal/mol   reaction energy -31.6 kcal/mol